Calculated start, saddle point and product (electronic energies, gas phase; from a machine-learned potential, ±2 kJ/mol)

O[C@H](F)C1=C[C@H]1Br → OC(F)C1(Br)C=C1 ([1,3] shift of a group)

Start (Å)
O 0.338 -0.016 1.973
C 0.021 -0.837 0.914
F 0.896 -1.903 0.857
C 0.131 -0.058 -0.334
C 0.570 0.083 -1.550
C -0.373 1.107 -1.068
Br -2.220 1.102 -1.724
H 0.098 -0.462 2.789
H -0.978 -1.266 1.008
H 1.141 -0.277 -2.383
H -0.102 2.128 -0.840

Saddle point (Å), 119 kJ/mol above the start
O 0.122 0.021 1.907
C -0.092 -0.810 0.841
F 0.818 -1.847 0.846
C 0.163 -0.016 -0.401
C 0.804 0.115 -1.599
C 0.258 1.208 -0.995
Br -2.409 0.564 -1.029
H -0.356 -0.316 2.669
H -1.089 -1.236 0.801
H 1.215 -0.345 -2.478
H 0.086 2.263 -0.921

Product (Å), -6 kJ/mol from the start
O -0.477 0.191 1.822
C -0.222 -0.662 0.775
F 1.075 -1.139 0.870
C -0.344 0.107 -0.519
C 0.613 -0.002 -1.624
C 0.630 1.112 -0.953
Br -2.246 0.370 -0.913
H -0.602 -0.325 2.622
H -0.871 -1.538 0.781
H 0.962 -0.616 -2.432
H 1.003 2.105 -0.788

Bond lengths, start to saddle to product (Å; atoms in order): C6–Br7 1.96, 2.74, 2.97; C4–Br7 2.97, 2.71, 1.96